Isomers by computed energy, kcal/mol (electronic energies, gas phase; best shapes found; from a machine-learned potential, ±0.6 kcal/mol)

CC(Cl)C1=COCCO1 < C=COCC(=O)C(C)Cl < C=CO[C@H](C=O)[C@H](C)Cl < C=CO[C@H](C=O)[C@@H](C)Cl
0.0, 2.6, 7.1, 7.7

---

CC1(CO)C=CCN1 < C=C(C)NCCC=O < CC1=NCCCOC1 < C[C@]12CO[C@H]1CCN2 < C[C@]12[CH-]O[C@H]1CC[NH2+]2
0.0, 1.7, 4.6, 7.0, 78.5

---

C[C@H](S)C[C@@H](O)Br < C[C@H](S)[C@@H](O)CBr < C[C@H](S)[C@H](Br)CO
0.0, 2.0, 3.8

---

C[C@H]1SS[C@@H]1C=O < C=CSS/C=C/O < CC1C(C=O)S1=S
0.0, 9.6, 10.2

---

C#C/C(F)=C/C(C)(N)O < C=C=C(F)[C@H]1C[C@@]1(N)O < C=C=C(F)[C@H]1O[C@]1(C)N < C#C[C@H](F)[C@@H]1O[C@@]1(C)N
0.0, 9.9, 11.8, 13.2

---

CB1O[C@H](C)CC[C@H]1C < CC[C@H]1C[C@H](C)B(C)O1 < C/C=C/CC(C)B(C)O
0.0, 1.9, 12.2

---

C/C=C/N1CCCCC1N < C/C=C/N(C=N)CCCC < CC/C=N/CCCCC=N < C/C=C/NCCCCC=N
0.0, 5.9, 12.6, 14.1

---

N#CC1=CCC(Cl)=N1 < N#CC1C=CC(Cl)=N1 < N#CC1=NC(Cl)=CC1
0.0, 2.6, 3.0

---

C[C@H]1CCO[C@]1(O)S < CC(S)C(=O)CCO < C[C@@H]1S[C@@]1(O)CCO < C[C@H](S)[C@]1(O)CCO1
0.0, 1.7, 11.2, 14.3

---

C=C(NC(C)(C)C)C(=O)NC < C=C([N-]C(C)(C)C)/C(O)=[NH+]/C < C=C([N-]C(C)(C)C)/C(O)=[NH+]\C < CNC1(O)C/C1=N\C(C)(C)C
0.0, 42.5, 49.6, 49.9